Loss of methanethiol, calculated (gas phase, no zero-point energy; products apart, ions in contact; closed-shell steps only; from a machine-learned potential)

barrier, reaction energy in kcal/mol
CS/C(C)=C(/O)SC | CS.CSC(C)=C=O | 42.0 ± 0.6 | +15.9 ± 0.6
CCN(C)N(C)C(O)(P)SC | CCN(C)N(C)C(O)=P.CS | 31.9 ± 0.8 | +9.5 ± 0.8
CSC(C)(C)C=O | C=C(C)C=O.CS | 64.8 ± 0.6 | +22.3 ± 0.5
CSC[C@@H]1C[C@@H]1Br | C=C1CC1Br.CS | 82.2 ± 0.5 | +34.0 ± 0.5
CSC(C)(Cl)BO | C=C(Cl)BO.CS | 70.4 ± 2.1 | +22.1 ± 0.5
C=CC(N/C=C/C1CCC1)SC | C=C/C=N/C=C/C1CCC1.CS | 46.4 ± 2.2 | +13.3 ± 0.8
CSC(=O)COC(C)N | CC(N)OC=C=O.CS | 70.1 ± 0.6 | +42.3 ± 0.6
CCN(C)N(C)C(O)(P)SC | CCN(C)N(C)C(=O)P.CS | 19.5 ± 0.8 | -8.6 ± 0.8
COC(=O)C(C)(S)CS | COC(=O)C(C)=S.CS | 80.5 ± 0.6 | +25.0 ± 0.6
CSC([O-])C(F)F | CS.[O-]C=C(F)F | 27.2 ± 0.5 | +25.2 ± 0.5
C=CC(N/C=C/CC#N)SC | C=C/C=N\C=C\CC#N.CS | 47.2 ± 2.1 | +17.2 ± 0.8
COC(C)(SC)N(C)SC | C=C(OC)N(C)SC.CS | 49.4 ± 0.8 | +19.3 ± 0.7